Easiest computed reactions found for FC1CO1, by partner (gas phase, electronic energies; relative to the pair in contact; products in contact; machine-learned potential, ±0.5 kcal/mol)

- hydroxide → F[C-]1CO1.O (barrier 3.5 kcal/mol, reaction energy 1.0 kcal/mol)
- methanethiolate → CSCC([O-])F (barrier 5.6 kcal/mol, reaction energy -32.6 kcal/mol)
- acetaldehyde enolate → C=COCC([O-])F (barrier 8.7 kcal/mol, reaction energy -21.3 kcal/mol)
- acetate → CC(=O)OCC([O-])F (barrier 11.7 kcal/mol, reaction energy -12.0 kcal/mol)
- acetylium → CC1=[O+]C(F)CO1 (barrier 12.1 kcal/mol, reaction energy -41.1 kcal/mol)
- borohydride → B.CC([O-])F (barrier 12.6 kcal/mol, reaction energy -14.4 kcal/mol)